Calculated reaction energies (gas phase, electronic energies; relative to separate molecules; ±0.9 kcal/mol)

reaction, reaction energy (kcal/mol)
CC(Br)c1ccco1.Oc1ccccc1 -> C[C@H](Br)[C@@]1([C@@H]2C=CC=CC2=O)CC=CO1 | 13
N#CCCCBr.Oc1ccccc1 -> N=C(CCCBr)C1C=CC=CC1=O | 13
N#CCCCBr.Oc1ccccc1 -> OC1=C[C@H]2C=C[C@@H]1N=C2CCCBr | 26
N#CCCCBr.Oc1ccccc1 -> O=C1C=CC=CC1/N=C/CCCBr | 21
N#CCCCBr.Oc1ccccc1 -> OC1=CC(N=C=CCCBr)CC=C1 | 40
N#CCCCBr.Oc1ccccc1 -> N#CCC[C@H](Br)[C@@H]1C=C[C@@H](O)C=C1 | 13
C=P.CCCCBr -> C=[PH](Br)CCCC | -18
C=P.OCCBr -> CPOCCBr | -34
C=P.OCCBr -> PCOCCBr | -12